Isomers by computed energy, kcal/mol (gas phase, electronic energies; best shapes found; machine-learned potential)

O=CCC1CC=NCN1 < O=CN1CN[C@H]2C[C@@H]1C2 < C=CNCN(C=C)C=O < C=N[C@H]1C[C@@H](NC=O)C1 < O/C=N\CNC1C=CC1 < C=[NH+][C@H]1C[C@@H](/N=C/[O-])C1 < O=CN1C[NH2+][C@@H]2[CH-][C@H]1C2
0.0, 1.6 ± 0.7, 4.0 ± 0.7, 5.1 ± 0.7, 25.2 ± 0.7, 57.4 ± 0.7, 73.3 ± 0.7

COC1=CCCCC1C < CO[C@@]1(C)C=CC[C@@H]1C < CO[C@@]12C[C@@H]1CC[C@@H]2C
0.0, 6.9 ± 0.4, 14.4 ± 0.4

NCC(C=O)CS < NC[C@@H]1CS[C@@H]1O < NC/C(=C\O)CS
0.0, 2.0 ± 0.5, 2.1 ± 0.5

CC1SCC(=O)CN1C < C=C(O)CN(C)C(C)=S < CC1SC=C(O)CN1C < CC1SCC(O)=CN1C < C=CSCC(=O)CNC < C=NC(C)SCC(=C)O
0.0, 0.7 ± 0.7, 5.0 ± 0.6, 5.2 ± 0.6, 15.2 ± 0.6, 17.5 ± 0.6

CN(N)C/C(O)=[NH+]/[S-] < CN(N)C/C(O)=N/S < CN(N)/C=C(\O)NS < CN1CC(O)(NS)N1
0.0, 5.0 ± 0.6, 14.7 ± 0.6, 16.7 ± 0.6

CCC(=O)[C@@H](C)[C@](C)(N)CC < C/C=C(\O)[C@@H](C)[C@](C)(N)CC < CC[C@@]1(C)N[C@](O)(CC)[C@H]1C
0.0, 6.4 ± 0.8, 11.7 ± 0.8

COC1CC(=O)C(=C=O)C1=O < O=C=C1C(=O)[C@@H]2C[C@@]1(O)CO2 < COC1=C(O)C(=C=O)C(=O)C1 < CO/C=C/C(=O)C(=C=O)C=O ≈ COC1C=C(O)C(=C=O)C1=O < C=C(OC)C(=O)C(=C=O)C=O < O=C1C[C@@H]2OC[C@@]1([C]O)C2=O
0.0, 9.3 ± 0.4, 15.1 ± 0.5, 15.7 ± 0.5, 15.7 ± 0.5, 15.8 ± 0.4, 58.6 ± 0.4

OC1CCC(CBr)=N1 < N=C1CC[C@@H](O)[C@@H]1Br < OC1CC/C(=C/Br)N1 < OC1CC=C(CBr)N1 < CC/C(CBr)=N\C=O < NC1(CBr)CC=CO1 < N=C(CBr)CCC=O < N/C(=C/Br)CCC=O
0.0, 1.2 ± 0.6, 3.7 ± 0.6, 5.1 ± 0.6, 6.8 ± 0.6, 7.1 ± 0.6, 8.4 ± 0.6, 11.1 ± 0.6

CC1=CO[C@@](F)(S)[C@@H]1NN < C[C@H](C=O)[C@@H](NN)C(F)=S < C/C(=C/O)C(NN)C(F)=S
0.0, 2.1 ± 0.7, 4.5 ± 0.7

O=C1CCC2=NS[C@@H]3CP1[C@H]23 < O=C1CC/C(=N/S)C2=CCP12 < O=C1CC/C(=N\S)C2=CCP12 < C=CC1=PC(=O)CCC1N=S < O=C1CCC(N=S)C2=CCP12 < O=C=CCC(N=S)C1=PCC1
0.0, 23.0 ± 2.1, 24.9 ± 2.1, 42.9 ± 2.1, 43.5 ± 2.1, 63.6 ± 2.1